[1,3] hydrogen shift: 25 computed examples (gas phase, electronic energies; closed-shell steps only; from a machine-learned potential)

reaction energy in kcal/mol
CC(N)=C=C(N)S | CC(N)=C=C([NH3+])[S-] | 20.0 ± 0.5
C=C1CC(C)CC(O)=N1 | C=C1CC(C)CC(=O)N1 | -10.8 ± 0.6
CC(C)(C)C/N=C(/O)Cl | CC(C)(C)CNC(=O)Cl | -18.3 ± 0.6
C[C@@H](S)N1CS[C@@]1(F)Br | CC([S-])[NH+]1CSC1(F)Br | 32.1 ± 0.6
NC(=O)C1CCCC1 | N=C(O)C1CCCC1 | 11.4 ± 0.6
BN/C=C/C(=O)ON/C=N/C | BN/C=C/C(=O)O/N=C/NC | -8.5 ± 0.8
CC1=NC(=O)CC(=O)C1 | CC1=NC(O)=CC(=O)C1 | 0.2 ± 0.6
C=C(O)C(Cl)C(C)(C)OC | COC(C)(C)C(Cl)C(C)=O | -9.4 ± 0.7
CN(C)[SiH2]C=O | CN(C)/[SiH]=C/O | 25.9 ± 0.4
CC1=NC(=O)CC(=O)C1 | CC1=NC(=O)CC(O)=C1 | 3.0 ± 0.6
CC(=S)C(=S)C1(CCO)CC1 | C=C(S)C(=S)C1(CCO)CC1 | 7.0 ± 0.8
CS(=O)(=O)[C@@H]1CC[C@@H](F)C1 | C=S(=O)(O)C1CCC(F)C1 | 45.9 ± 0.7
C=C(COC)NC | C/N=C(/C)COC | 0.3 ± 0.5
CC1=NC(=O)CC(=O)C1 | C=C1CC(=O)CC(=O)N1 | -6.2 ± 0.6
CC(=O)[C@@H]1CC[C@@H](S(C)(=O)=O)C1 | C=S(=O)(O)C1CCC(C(C)=O)C1 | 47.1 ± 0.8
CS(=O)(=O)C1CCCC1 | CS(=O)(O)=C1CCCC1 | 51.6 ± 0.6
CC/C(=C(/C)N)C(C)O | CC[C@@H](C(C)=N)[C@@H](C)O | -6.0 ± 0.6
CNC(=O)C(C)NC | CN/C(C)=C(/O)NC | 26.3 ± 0.6
CC(=O)CC1CCCC1 | C=C(O)CC1CCCC1 | 11.4 ± 0.4
O=CC1CCCC1 | OC=C1CCCC1 | 6.9 ± 0.3
C/N=C1/CC(N)CO1 | CNC1=CC(N)CO1 | 10.9 ± 0.6
O=C1CC=C(Br)C1 | OC1=CC(Br)=CC1 | 9.2 ± 0.5
CC(=O)[C@@H]1CC[C@H](B(O)O)C1 | C=C(O)[C@@H]1CC[C@H](B(O)O)C1 | 19.7 ± 0.8
Cc1nc[nH]c1N | CC1N=CNC1=N | 6.2 ± 0.5
NC1CCCC1 | [NH3+]C1[CH-]CCC1 | 83.6 ± 0.4